Computed reactant, transition state and product (gas phase, electronic energies; ±0.6 kcal/mol)

CCC(=O)C#CC#CCl → C/C=C(/O)C#CC#CCl ([1,3] hydrogen shift)

14
reactant, positions in Å
C -0.20 -1.05 -1.78
C -1.44 -0.68 -0.96
C -1.18 -0.80 0.52
O -1.75 -1.59 1.24
C -0.16 0.09 1.06
C 0.68 0.85 1.48
C 1.63 1.71 1.96
C 2.47 2.47 2.39
Cl 3.60 3.50 2.96
H -0.40 -0.93 -2.84
H 0.64 -0.40 -1.52
H 0.10 -2.08 -1.60
H -1.73 0.35 -1.17
H -2.27 -1.34 -1.19

14
transition state, 68.1 kcal/mol above the reactant
C -0.27 -0.54 -2.06
C -1.38 -0.64 -1.05
C -1.18 -0.58 0.35
O -2.10 -1.23 0.97
C -0.12 0.05 1.06
C 0.83 0.61 1.57
C 1.88 1.24 2.16
C 2.81 1.81 2.69
Cl 4.06 2.57 3.40
H -0.67 -0.59 -3.07
H 0.28 0.40 -1.97
H 0.44 -1.36 -1.95
H -2.30 -0.10 -1.29
H -2.28 -1.55 -0.27

14
product, 7.4 kcal/mol relative to the reactant
C -0.06 -0.48 -2.05
C -1.17 -0.85 -1.13
C -1.20 -0.57 0.19
O -2.22 -0.91 1.03
C -0.14 0.11 0.86
C 0.75 0.69 1.43
C 1.76 1.35 2.08
C 2.66 1.93 2.64
Cl 3.85 2.73 3.41
H -0.42 0.14 -2.87
H 0.72 0.06 -1.53
H 0.38 -1.38 -2.49
H -2.03 -1.37 -1.55
H -2.90 -1.36 0.51

Bond lengths, start to saddle to product (Å; atoms in order): C2–H14 1.09, 1.50, 2.44; O4–H14 2.50, 1.30, 0.96